Calculated reactions, lowest barriers found (gas phase, no zero-point energy; products apart; closed-shell steps only; machine-learned potential, ±0.4 kcal/mol)

reactant: C/N=C(\Cl)OC
product: CN(C)C(=O)Cl
barrier: 56.1 kcal/mol
reaction energy: -20.4 kcal/mol

reactant: C/N=C(\Cl)OC
product: CCl.CN=C=O
barrier: 62.6 kcal/mol
reaction energy: -6.1 kcal/mol

reactant: C/N=C(\Cl)OC
product: C/N=C1\CO1.Cl
barrier: 69.8 kcal/mol
reaction energy: 35.4 kcal/mol

reactant: C/N=C(\Cl)OC
product: CNC1(Cl)CO1
barrier: 79.7 kcal/mol
reaction energy: 16.6 kcal/mol

reactant: C/N=C(\Cl)OC
product: C=O.CN[C]Cl
barrier: 88.8 kcal/mol
reaction energy: 49.9 kcal/mol